Computed reactions, easiest found (gas phase, no zero-point energy; products apart, ions in contact; from a machine-learned potential, ±0.02 eV)

**CC(=O)CC/C(C)=C1/C=CC=[O+]1**
* CC#[O+].CC1(c2ccco2)CC1, reaction energy +1.93 eV; Ea = 2.19 eV
* CC1=[O+]CC(C)(c2ccco2)C1, reaction energy +0.07 eV; Ea = 2.22 eV

---

**OC(=S)C1=C(F)C(P)C1**
* O=C(S)C1=C(F)C(P)C1, reaction energy -0.01 eV; Ea = 1.35 eV  ([1,3] hydrogen shift)
* C=C(C(O)=S)/C(F)=C\P, reaction energy -0.07 eV; Ea = 1.69 eV  (ring opening)
* FC1=CCC1P.O=C=S, reaction energy -0.15 eV; Ea = 3.02 eV
* C=C(C(O)=S)C1(F)CP1, reaction energy -0.08 eV; Ea = 3.25 eV

---

**C=C1CCC(O)=N1**
* C=C1CCC(=O)N1, reaction energy -0.53 eV; Ea = 1.73 eV  ([1,3] hydrogen shift)
* CC1=NC(O)=CC1, reaction energy +0.18 eV; Ea = 3.34 eV  ([1,5] hydrogen shift)
* C=C(CC)N=C=O, reaction energy +0.04 eV; Ea = 3.54 eV